Calculated reactions (electronic energies, gas phase; relative to separate molecules; closed-shell steps only; machine-learned potential)

reaction, barrier (kcal/mol)
C/C=C(/CO)C(N)N(C)S>>C/C=C(\C=N)CO.CNS  53.4 ± 0.7
C/C=C(/CO)C(N)N(C)S>>CC[C@@H](C=O)[C@@H](N)N(C)S  66.8 ± 0.7
CP1C[C@@H](F)[C@@]1(C)CN>>C=C(CN)C(F)CPC  57.7 ± 2.1
CP1C[C@@H](F)[C@@]1(C)CN>>C=PC[C@@H](F)[C@@H](C)CN  61.3 ± 2.1
CP1C[C@@H](F)[C@@]1(C)CN>>C/C(=C\CP(C)F)CN  62.9 ± 0.6
CP1C[C@@H](F)[C@@]1(C)CN>>C/P=C(\C)CN.C=CF  71.2 ± 2.1
C#CC=C=NC.COC(=O)S>>C=C(C=C=NC)OC(=S)OC  25.6 ± 0.8
C#CC=C=NC.COC(=O)S>>C#CC#CN(C)C(O)(S)OC  49.2 ± 0.8
C#CC=C=NC.COC(=O)S>>CN=C=C/C=C/SC(=O)OC  52.4 ± 0.8
O=C1SN=C(O)NS1>>O=C1NSC(=O)SN1  37.0 ± 0.6
O=C1SN=C(O)NS1>>NSC(=O)SN=C=O  43.9 ± 0.6
O=C1SN=C(O)NS1>>N=C(O)N=S.O=C=S  44.4 ± 2.1
O=C1SN=C(O)NS1>>O=C=[S+]/N=C(/O)N[S-]  56.7 ± 2.1
O=C1SN=C(O)NS1>>O.O=C1SN=C=NS1  61.2 ± 0.6
CO/C(CCl)=C(\C)NO>>C=C(OC)/C(C)=N/O.Cl  15.6 ± 0.6
CO/C(CCl)=C(\C)NO>>COC(O)(CCl)C(C)=N  37.5 ± 0.6
CO/C(CCl)=C(\C)NO>>CO/C(=C\Cl)C(C)=N.O  39.5 ± 0.6
N=N/C=C\S.OC1C=C1CBr>>N=N[C@@H](C=S)[C@H]1[C@H](O)[C@@H]1CBr  21.2 ± 0.8
N=N/C=C\S.OC1C=C1CBr>>N=N[C@@H](C=S)[C@@H]1[C@H](O)[C@H]1CBr  21.5 ± 0.8
N=N/C=C\S.OC1C=C1CBr>>N=[N+]1[CH-][C@@H](S)[C@@]2(CBr)[C@@H]1[C@@H]2O  31.1 ± 2.1
C#C[C@@H]([C@H](C)O)C(C)(C)CO>>C=C=CC(C)(C)CO.CC=O  50.9 ± 0.4
C#C[C@@H]([C@H](C)O)C(C)(C)CO>>C=C1OCC(C)(C)[C@@H]1[C@H](C)O  57.3 ± 0.5
C#C[C@@H]([C@H](C)O)C(C)(C)CO>>C.C#CC(C=O)C(C)(C)CO  91.4 ± 0.5
N#CCC#CN.NC([SiH3])CO>>N#CC/C=C(\N)OCC(N)[SiH3]  46.3 ± 0.8
N#CCC#CN.NC([SiH3])CO>>N#CC[C@@H]([C]N)N[C@@H]([SiH3])CO  60.5 ± 2.1
NC1(F)BO1>>[NH2+]=C(F)B[O-]  1.3 ± 0.3
NC1(F)BO1>>NC1=[O+][BH-]1F  23.3 ± 0.4
[BH3-][O+](C)C(C)=O>>BOC.CC=O  20.2 ± 0.4
[BH3-][O+](C)C(C)=O>>BOC(C)=O.C  58.9 ± 0.5
[BH3-][O+](C)C(C)=O>>[BH3-][O+](C)C(=C)O  77.8 ± 0.4
[BH3-][O+](C)C(C)=O>>BOC.C[C]O  87.0 ± 2.0
[BH3-][O+](C)C(C)=O>>[BH3-][O+](C)CC=O  97.1 ± 0.4
CCC/C=C(\CC)CCC>>C=C/C(=C\C)CCC.CC  79.5 ± 2.0
C[C@@H]1[C@@H](S)[C@@H]1Cl.N=C1CCC1=N>>C[C@@H]1[C@@H]([S-])[C@@H]1Cl.N=CCCC#[NH+]  65.9 ± 2.2